Lowest calculated barriers found (gas phase, no zero-point energy; products apart; closed-shell steps only)

Reactions of C=C1CC(=O)N(C)OO1
→ C=NC(=O)CC(=C)OO: barrier 71.3 ± 0.7 kcal/mol; ΔE = -8.1 ± 0.6 kcal/mol

* * *

Reactions of OCCOC#CCC1CO1
→ C=CO.O=C=CCC1CO1: barrier 34.7 ± 0.4 kcal/mol; ΔE = -17.7 ± 0.4 kcal/mol
→ C=C=C(CC=O)OCCO: barrier 54.7 ± 0.4 kcal/mol; ΔE = -31.4 ± 0.4 kcal/mol
→ CC(=O)CC#COCCO: barrier 61.8 ± 2.1 kcal/mol; ΔE = -28.3 ± 0.4 kcal/mol
→ OC/C=C\C#COCCO: barrier 63.1 ± 0.4 kcal/mol; ΔE = -12.1 ± 0.4 kcal/mol
→ [C]1OCCO[C@H]1C[C@H]1CO1: barrier 63.7 ± 0.4 kcal/mol; ΔE = 12.2 ± 0.4 kcal/mol
→ [C]1OCCO[C@H]1C[C@@H]1CO1: barrier 64.4 ± 0.4 kcal/mol; ΔE = 12.6 ± 0.4 kcal/mol

* * *

Reactions of N#C[C@]1(N=O)C[Si@@H]1F
→ N#CC1=NO[SiH](F)C1: barrier 6.0 ± 0.6 kcal/mol; ΔE = -69.6 ± 0.6 kcal/mol